Calculated start, saddle point and product (electronic energies, gas phase; ±2 kJ/mol)

CC[C@@H](C)[Si@@H](C)O → CCCC.C[SiH]=O

21
reactant, positions in Å
C -1.764 1.068 1.883
C -1.447 0.331 0.587
C 0.038 0.354 0.198
C 0.922 -0.336 1.241
Si 0.274 -0.388 -1.505
C 2.035 -0.321 -2.072
O -0.126 -1.990 -1.515
H -1.412 2.099 1.835
H -1.293 0.593 2.742
H -2.838 1.089 2.067
H -1.778 -0.709 0.679
H -2.037 0.773 -0.221
H 0.346 1.406 0.122
H 1.977 -0.286 0.967
H 0.656 -1.390 1.335
H 0.822 0.122 2.224
H -0.612 0.350 -2.441
H 2.678 -0.895 -1.402
H 2.404 0.705 -2.098
H 2.133 -0.743 -3.072
H -1.042 -2.225 -1.377

21
transition state, 276 kJ/mol above the reactant
C -1.827 0.924 1.794
C -1.601 0.042 0.573
C -0.126 -0.103 0.182
C 0.755 -0.761 1.242
Si 0.376 -0.258 -1.858
C 2.178 0.126 -1.974
O -0.161 -1.735 -1.944
H -1.415 1.922 1.633
H -1.356 0.506 2.681
H -2.890 1.030 2.002
H -2.014 -0.953 0.754
H -2.151 0.448 -0.279
H 0.261 0.915 -0.000
H 1.779 -0.878 0.889
H 0.376 -1.753 1.487
H 0.785 -0.176 2.160
H -0.416 0.866 -2.406
H 2.771 -0.571 -1.384
H 2.406 1.146 -1.668
H 2.481 0.015 -3.018
H -0.272 -1.148 -0.688

21
product, 157 kJ/mol relative to the reactant
C -1.796 1.147 1.775
C -1.691 -0.089 0.893
C -0.272 -0.370 0.412
C 0.709 -0.708 1.527
Si 0.497 -0.313 -2.664
C 2.245 0.019 -2.176
O -0.074 -1.667 -3.038
H -1.412 2.027 1.254
H -1.229 1.034 2.698
H -2.830 1.350 2.048
H -2.059 -0.963 1.436
H -2.343 0.029 0.025
H 0.089 0.518 -0.124
H 1.689 -0.963 1.126
H 0.352 -1.565 2.100
H 0.840 0.125 2.214
H -0.293 0.932 -2.749
H 2.713 -0.881 -1.779
H 2.306 0.822 -1.444
H 2.804 0.332 -3.061
H -0.306 -1.204 -0.296

Bond lengths, start to saddle to product (Å; atoms in order): C3-Si5 1.87, 2.11, 3.17; O7-H21 0.96, 1.39, 2.79; C3-H21 3.21, 1.37, 1.09